Easiest reactions found, calculated (electronic energies, gas phase; relative to separate molecules; products apart, ions in contact; closed-shell steps only)

From NP1CC1.O[C@@H]1C[C@H](O)C1
→ NP1CCC[C@H](O)C[C@@H]1O: Ea = 93 ± 2 kcal/mol   ΔE -45 ± 1 kcal/mol

---

From O=CC(=S)OB1CN1
→ O=BCNC(=S)C=O: Ea = 52 ± 1 kcal/mol   ΔE -38 ± 1 kcal/mol
→ OC1C(=S)OB2CN21: Ea = 60 ± 1 kcal/mol   ΔE 13 ± 1 kcal/mol
→ CN=BOC(=S)C=O: Ea = 77 ± 1 kcal/mol   ΔE -13 ± 1 kcal/mol

---

From CC1=CN(Br)CSC1CN
→ CC1=C(C[NH3+])SCN=C1.[Br-]: Ea = 26 ± 2 kcal/mol   ΔE -24 ± 1 kcal/mol  (loss of bromide)
→ Br.CC1=C(CN)SCN=C1: Ea = 29 ± 2 kcal/mol   ΔE -11 ± 1 kcal/mol  (loss of hydrogen bromide)
→ C[C@]1(Br)C=NCS[C@@H]1CN: Ea = 35 ± 2 kcal/mol   ΔE -24 ± 1 kcal/mol  ([1,3] shift of a group)
→ CC1=CN(CBr)SC1CN: Ea = 39 ± 1 kcal/mol   ΔE -15 ± 1 kcal/mol

---

From NC(F)OCC1(Br)CC1
→ F.N=COCC1(Br)CC1: Ea = 34 ± 1 kcal/mol   ΔE 11 ± 1 kcal/mol  (loss of hydrogen fluoride)
→ C=C(CBr)COC(N)F: Ea = 59 ± 2 kcal/mol   ΔE -9 ± 1 kcal/mol
→ N=CF.OCC1(Br)CC1: Ea = 61 ± 1 kcal/mol   ΔE 18 ± 1 kcal/mol
→ Br.NC(F)OC=C1CC1: Ea = 66 ± 1 kcal/mol   ΔE 29 ± 1 kcal/mol  (loss of hydrogen bromide)
→ Br.NC(F)OCC1=CC1: Ea = 73 ± 1 kcal/mol   ΔE 47 ± 1 kcal/mol  (loss of hydrogen bromide)
→ CC1(Br)CC1.NC(=O)F: Ea = 96 ± 1 kcal/mol   ΔE -15 ± 1 kcal/mol

---

From OC1C[NH2+]1
→ [NH3+]CC=O: Ea = 16 ± 1 kcal/mol   ΔE -16 ± 1 kcal/mol
→ [NH2+]=CCO: Ea = 50 ± 1 kcal/mol   ΔE -16 ± 1 kcal/mol
→ CC(=[NH2+])O: Ea = 56 ± 1 kcal/mol   ΔE -36 ± 1 kcal/mol
→ C1=C[NH2+]1.O: Ea = 83 ± 1 kcal/mol   ΔE 37 ± 1 kcal/mol  (loss of water)

---

From C=C([C@@H](C)N)[C@H](C)N
→ C[C@H](N)[C@H]1C[C@@]1(C)N: Ea = 65 ± 1 kcal/mol   ΔE 3 ± 1 kcal/mol
→ C=CC(=C)C(C)N.N: Ea = 72 ± 1 kcal/mol   ΔE 13 ± 1 kcal/mol  (loss of ammonia)
→ C[C@H]1N[C@]1(C)[C@H](C)N: Ea = 73 ± 1 kcal/mol   ΔE 6 ± 1 kcal/mol
→ C/C=C(/CN)C(C)N: Ea = 73 ± 1 kcal/mol   ΔE 2 ± 1 kcal/mol  ([1,3] shift of a group)
→ C[C@H]1N[C@@]1(C)[C@H](C)N: Ea = 75 ± 1 kcal/mol   ΔE 7 ± 1 kcal/mol

---

From C[C@H]1C[C@@H](S)[C@@](C)(F)[C@H]1O
→ C=C1[C@H](S)C[C@H](C)[C@@H]1O.F: Ea = 52 ± 1 kcal/mol   ΔE 18 ± 1 kcal/mol  (loss of hydrogen fluoride)
→ C[C@H]1C[C@@H](S)[C@@H](C)C1=O.F: Ea = 64 ± 1 kcal/mol   ΔE 2 ± 1 kcal/mol  (loss of hydrogen fluoride)
→ C[C@@H](CC=S)[C@H](O)[C@H](C)F: Ea = 81 ± 1 kcal/mol   ΔE 19 ± 1 kcal/mol

---

From C=C(COCC(C)O)OC
→ C=C(C)OC.CC(O)C=O: Ea = 49 ± 1 kcal/mol   ΔE 2 ± 1 kcal/mol
→ C=CCOCC(=C)OC.O: Ea = 73 ± 1 kcal/mol   ΔE 19 ± 1 kcal/mol  (loss of water)
→ CCC(=O)COCC(C)O: Ea = 80 ± 1 kcal/mol   ΔE -19 ± 1 kcal/mol  ([1,3] shift of a group)
→ C=C(CO/C=C/C)OC.O: Ea = 84 ± 1 kcal/mol   ΔE 15 ± 1 kcal/mol  (loss of water)
→ CO[C@H]1COC[C@@H](C)OC1: Ea = 87 ± 1 kcal/mol   ΔE -1 ± 1 kcal/mol
→ C=C(COC)OC.C=CO: Ea = 91 ± 2 kcal/mol   ΔE 27 ± 1 kcal/mol
→ C.C=C(COCC=O)OC: Ea = 97 ± 1 kcal/mol   ΔE 17 ± 1 kcal/mol  (loss of methane)
→ C=C(COC)OC.CC=O: Ea = 103 ± 1 kcal/mol   ΔE 18 ± 1 kcal/mol  (loss of acetaldehyde)

---

From CC[C@H](C)[C@]1(CC)CCS1
→ C=C(CC)C(C)CC.C=S: Ea = 56 ± 2 kcal/mol   ΔE 30 ± 1 kcal/mol  (retro-[2+2] cycloaddition)
→ C=C.CCC(=S)C(C)CC: Ea = 72 ± 1 kcal/mol   ΔE 24 ± 1 kcal/mol  (retro-[2+2] cycloaddition)

---

From CC1CSN1O.OC1=CNC1
→ CC1CS[NH+]1[O-].O=C1CNC1: Ea = 12 ± 1 kcal/mol   ΔE -4 ± 1 kcal/mol

---

From NC1(O)CC1=O
→ C=C(O)C(N)=O: Ea = 8 ± 1 kcal/mol   ΔE -48 ± 1 kcal/mol
→ C=C([O-])C(=[NH2+])O: Ea = 10 ± 1 kcal/mol   ΔE -17 ± 1 kcal/mol  (ring opening)
→ C=C(N)O.[C-]#[O+]: Ea = 32 ± 2 kcal/mol   ΔE -28 ± 1 kcal/mol  (retro-[2+1] cycloaddition)
→ N[C]CC(=O)O: Ea = 42 ± 1 kcal/mol   ΔE -12 ± 1 kcal/mol

---

From NP1C=NC1=O.O=C1SSC1=S
→ O=C(NP1C=NC1=O)C(=S)SS: Ea = 19 ± 1 kcal/mol   ΔE -23 ± 1 kcal/mol
→ O=C1N=CP1NC1(O)SSC1=S: Ea = 39 ± 1 kcal/mol   ΔE -3 ± 1 kcal/mol  (addition)